Isomers by computed energy, kcal/mol (gas phase, electronic energies; best shapes found)

CC#C[C@H]1O[C@H]1N=C=O  0.0
CC1=C=CN(C=O)C1=O  8.6 ± 2.1
CC#C/C=C\ON=C=O  39.7 ± 0.6
CC1=C=CC2ON2C1=O  57.5 ± 0.6

CC1=NOC1Br  0.0
C/C(=C\Br)N=O  1.5 ± 0.4
CC1=CON1Br  30.5 ± 0.4